Loss of water, calculated barrier (gas phase, electronic energies; closed-shell steps only; from a machine-learned potential, ±3 kJ/mol)

(barrier; kJ/mol)
ON(CCl)C(P)Cl | O.P/C(Cl)=N\CCl | 282
CNC(C)C(O)O | CN/C(C)=C\O.O | 285
CN(C)/C(CBr)=C(/O)P | CN(C)C(=C=P)CBr.O | 240
C=C[C@@H](S)[C@H]1C[C@]1(O)S | C=C[C@@H](S)[C@H]1CC1=S.O | 195
C/C(=C\N)[C@@H](O)[C@H](C)N | C/C(N)=C/C(C)=C/N.O | 270
COCPCCC(=O)O | COCPCC=C=O.O | 339